Calculated relative energies of isomers, kJ/mol (gas phase, no zero-point energy; best shapes found; ±3 kJ/mol)

| isomer | energy |
|---|---|
| CCC1=C[C@@](C)(Cl)[C@H](S)O1 | 0 |
| CCC(=O)CC(C)(Cl)C=S | 2 |
| CCC1=CC(C)(Cl)CSO1 | 32 |
| C/C=C(\O)CC(C)(Cl)C=S | 45 |

---

| isomer | energy |
|---|---|
| CNC(=O)Nc1ccco1 | 0 |
| CN/C(O)=N\c1ccco1 | 43 |
| C/N=C(/O)Nc1ccco1 | 76 |
| C[NH2+]/C([O-])=N/c1ccco1 | 107 |

---

| isomer | energy |
|---|---|
| CC=C=NC(=O)NCC(C)=O | 0 |
| CC#CN1C(=O)NCC1(C)O | 8 |
| CC#CNC(=O)NCC(C)=O | 24 |
| CC#C/N=C1/NCC(C)(O)O1 | 71 |
| CC#C/N=C(/O)NCC(C)=O | 72 |
| CC#CNC(=O)N1CC1(C)O | 136 |
| C=C1CNC(O)(NC#CC)O1 | 140 |
| CC#C/N=C(\[O-])[NH2+]CC(C)=O | 140 |